Computed reactions and their energies (gas phase, electronic energies; reactants and products apart; closed-shell steps only; machine-learned potential)

reactant: CC/C=[BH-]\C#[O+].CC1=CN2CN12
product: CCC([BH-]=C=O)[N+]1=C(C)C=NC1
reaction energy: -65.5 ± 2.5 kcal/mol

reactant: C=C(/C=C\CC)NSCCl
product: CC/C=C\C(C)=N.S=CCl
reaction energy: 9.3 ± 0.7 kcal/mol

reactant: NBC1=CC1
product: CC#CBN
reaction energy: -26.1 ± 0.3 kcal/mol

reactant: NBC1=CC1
product: B1NC12CC2
reaction energy: 23.7 ± 0.4 kcal/mol

reactant: NBC1=CC1
product: CC=C=BN
reaction energy: 1.2 ± 0.3 kcal/mol

reactant: BCN(N=C)C(=C)N
product: BC/N=C(\C)N.C#N
reaction energy: -21.2 ± 0.6 kcal/mol

reactant: BCN(N=C)C(=C)N
product: BCN(N=C)C(C)=N
reaction energy: -8.5 ± 0.6 kcal/mol

reactant: CN1CC1(C)C=C=O
product: CC1=CC(=O)N(C)C1
reaction energy: -52.0 ± 0.6 kcal/mol

reactant: CN1CC1(C)C=C=O
product: C=NC/C(C)=C\C=O
reaction energy: -13.9 ± 0.6 kcal/mol

reactant: CN1CC1(C)C=C=O
product: C=NC/C(C)=C/C=O
reaction energy: -14.4 ± 0.6 kcal/mol

reactant: CN1CC1(C)C=C=O
product: C=C(C=C=O)CNC
reaction energy: -11.9 ± 0.6 kcal/mol

reactant: CN1CC1(C)C=C=O
product: CN1C[C@@]12C[C@H]2C=O
reaction energy: 15.1 ± 0.6 kcal/mol

reactant: CN1CC1(C)C=C=O
product: CC12CC(=O)CN1C2
reaction energy: -23.9 ± 0.6 kcal/mol

reactant: CCS[C@@]1(C)C[C@@H]1OC
product: CCS/C(C)=C/COC
reaction energy: -5.6 ± 0.6 kcal/mol

reactant: CCS[C@@]1(C)C[C@@H]1OC
product: CCS/C(C)=C(\C)OC
reaction energy: -11.0 ± 0.6 kcal/mol

reactant: CCS[C@@]1(C)C[C@@H]1OC
product: CCSC(C)/C=C/OC
reaction energy: -7.4 ± 0.6 kcal/mol

reactant: CCS[C@@]1(C)C[C@@H]1OC
product: CCSC1(C)C=C1.CO
reaction energy: 42.1 ± 0.6 kcal/mol

reactant: C=CC[SiH3].CNSB(C)O
product: C=CC[SiH2]N(C)SB(C)O.[H][H]
reaction energy: -5.7 ± 0.7 kcal/mol

reactant: C=CC[SiH3].CNSB(C)O
product: CB(O)SN(C)C(C)C[SiH3]
reaction energy: -14.7 ± 0.7 kcal/mol

reactant: C=CC[SiH3].CNSB(C)O
product: CNSB(C)OCCC[SiH3]
reaction energy: -7.5 ± 0.7 kcal/mol

reactant: C=CC[SiH3].CNSB(C)O
product: C=CC[SiH2]CB(O)SNC.[H][H]
reaction energy: 6.7 ± 0.7 kcal/mol

reactant: C[C@@]1(Cl)C[C@@H](O)C[C@H]1[SiH3]
product: C=C1C[C@@H](O)C[C@H]1[SiH3].Cl
reaction energy: 19.5 ± 0.6 kcal/mol

reactant: C[C@@]1(Cl)C[C@@H](O)C[C@H]1[SiH3]
product: CC1=C([SiH3])CC(O)C1.Cl
reaction energy: 14.3 ± 0.7 kcal/mol

reactant: C[C@@]1(Cl)C[C@@H](O)C[C@H]1[SiH3]
product: C[C@@]1(Cl)C=CC[C@H]1[SiH3].O
reaction energy: 12.0 ± 0.6 kcal/mol

reactant: C[C@@]1(Cl)C[C@@H](O)C[C@H]1[SiH3]
product: C[C@@]1(Cl)CC=C[C@H]1[SiH3].O
reaction energy: 11.2 ± 0.6 kcal/mol

reactant: C[C@@]1(Cl)C[C@@H](O)C[C@H]1[SiH3]
product: CC(C)(Cl)C([SiH3])CC=O
reaction energy: 6.1 ± 0.6 kcal/mol